Addition, calculated barrier and reaction energy (gas phase, electronic energies; relative to separate molecules; closed-shell steps only; ±4 kJ/mol)

(barrier, reaction energy; kJ/mol)
CPC1=C(N)S1.O=CCC1CC1 | CPC1=C(NC(O)CC2CC2)S1 | 168 | -48
CNC(C)CS.O=C=C1O[SiH2]1 | CN[C@@H](C)CS[C@@]1(C=O)O[SiH2]1 | 130 | -164
CB[C@@H]1C[C@@H]1O.O=C(F)C(=O)F | CB[C@@H]1C[C@@H]1O[C@](O)(F)C(=O)F | 138 | -55
CC(=N)CC=S.CPNC#CN | CPN(C#CN)C(C)(N)CC=S | 162 | -66
OC/N=C\F.SC1N=N1 | OCNC(F)SC1N=N1 | 114 | -76
C1SO[C@@H]2O[C@H]12.C=C1CCC1 | CC1([C@]23OSC[C@H]2O3)CCC1 | 342 | -140
CCC(O)=C=S.NC(N)=C(O)S | CCC(O)(C=S)C(N)(N)C(O)=S | 42 | -167
C=CCON.C[C@@H]1N[C@@]1(O)F | C[C@@H]1N[C@]1(F)O[C@@H](C)CON | 210 | -82
NC1=CCC=C1.O=C(F)C(=O)C1=NOS1 | NC1(C(O)(F)C(=O)C2=NOS2)C=CC=C1 | 98 | -46
CNC(C)CS.O=C=C1O[SiH2]1 | CNC(C)CS/C(O)=C1/O[SiH2]1 | 117 | -101
CC(C)C1=NOO1.CS/C(Cl)=C/O | CS[C@@](Cl)(C=O)[C@]1(C(C)C)NOO1 | 144 | +1
C=C(NC)ON.CC1=C2C(=S)C12 | C/N=C(/C[C@@]1(C)[C@@H]2C(=S)[C@@H]21)ON | 58 | -251
C=CNCF.CCN=C=CF | CCN(C#CF)C(C)NCF | 207 | +13
C/C=C\C(=N)S.F[C@@H]1C[C@H]2S[C@@H]12 | C[C@@H](/C=C(\N)S)[C@@]12C[C@@H](F)[C@@H]1S2 | 242 | -101
C/C(F)=C/S.CC(F)C(F)=S | C=C(F)[C@@H](S)S[C@@H](F)[C@H](C)F | 114 | -48